Isomers by computed energy, kcal/mol (gas phase, electronic energies; best shapes found; machine-learned potential)

| isomer | energy |
|---|---|
| CCCCC(=O)N=[N+]=[N-] | 0.0 |
| CCCCc1nnno1 | 12.7 ± 0.6 |
| CCCC/N=N\N=C=O | 17.4 ± 0.6 |

| isomer | energy |
|---|---|
| C[C+]1CC[C@@H]([C@@H]2CO2)C1 | 0.0 |
| C[C@H]1[CH+]C[C@H]([C@@H]2CO2)C1 | 12.8 ± 0.4 |
| C[C@H]1C[CH+][C@@H]([C@@H]2CO2)C1 | 16.8 ± 0.4 |
| [CH2+][C@]1(C)C[C@@H]1C[C@@H]1CO1 | 24.0 ± 0.4 |
| C=C(C)CC[CH+]C1CO1 | 31.3 ± 0.4 |

| isomer | energy |
|---|---|
| CC1CC[C+](c2ccncc2)C1 | 0.0 |
| C[C+]1CCC(c2ccncc2)C1 | 6.8 ± 0.8 |
| C[C@@H]1[CH+][C@H](c2ccncc2)CC1 | 19.3 ± 0.8 |

| isomer | energy |
|---|---|
| CC(C)C1CSCCO1 | 0.0 |
| CC(C)C[C@@H]1SC[C@@H]1O | 8.6 ± 0.6 |
| CC(C)/C=C/SCCO | 12.3 ± 0.6 |

| isomer | energy |
|---|---|
| CCC(=N)C1(CBr)[BH2-][NH+]1CN | 0.0 |
| CC[C@@H](N)[C@H](Br)C1=[N+](CN)[BH2-]1 | 16.1 ± 0.8 |
| CCC1(N)C(Br)C12[BH2-][NH+]2CN | 17.5 ± 0.8 |
| CC[C@@]1(N)[C@H](Br)[C@]12[BH2-]N2C[NH3+] | 51.0 ± 0.8 |

| isomer | energy |
|---|---|
| C=C(C)CCCCP(C)(C)=O | 0.0 |
| C/C=C/CCCCP(C)(C)=O | 0.9 ± 0.8 |
| C=CCCCCCP(C)(C)=O | 3.1 ± 0.8 |
| CP(C)(=O)CCCCC1CC1 | 8.6 ± 0.8 |
| C=P(C)(O)CCCCC1CC1 | 45.2 ± 0.8 |
| CP(C)(O)=CCCCC1CC1 | 47.2 ± 0.8 |
| CP1(C)(O)CC1CCC1CC1 | 70.3 ± 0.8 |